Calculated reactions, lowest barriers found (gas phase, no zero-point energy; reactants and products apart; closed-shell steps only; machine-learned potential)

From C=C(CC)C(=S)OCC

| product | barrier (kcal/mol) | reaction energy (kcal/mol) | kind |
|---|---|---|---|
| C=C.C=C(CC)C(=O)S | 49.0 ± 0.6 | 16.6 ± 0.6 | loss of ethylene |
| C=C.C=C(CC)C(O)=S | 67.3 ± 0.7 | 18.1 ± 0.6 | loss of ethylene |
| CC=O.CCC(C)=C=S | 67.5 ± 2.1 | 23.2 ± 0.6 | loss of acetaldehyde |
| C=C.C=C=C(S)OCC | 78.3 ± 0.7 | 60.5 ± 0.6 | loss of ethylene |


From C=CC(N)(N)S.NOCNS

| product | barrier (kcal/mol) | reaction energy (kcal/mol) | kind |
|---|---|---|---|
| NC(N)(S)CCNOCNS | 44.5 ± 0.8 | -22.7 ± 0.8 | addition |
| NOCNCC(S)C(N)(N)S | 44.9 ± 0.8 | -31.7 ± 0.8 |  |


From O=C=C1SCC1S

| product | barrier (kcal/mol) | reaction energy (kcal/mol) | kind |
|---|---|---|---|
| O=C(S)C1=CCS1 | 41.4 ± 0.5 | -15.5 ± 0.5 | [1,3] shift of a group |
| O=C=CSCC=S | 42.4 ± 0.5 | -5.4 ± 0.5 |  |
| OC#CSCC=S | 49.7 ± 0.5 | 26.4 ± 0.5 |  |
| O=C1S/C1=C\CS | 50.5 ± 0.5 | -2.6 ± 0.5 |  |
| CSC(=C=O)C=S | 74.1 ± 0.5 | -12.7 ± 0.5 |  |